Computed reactions, easiest found (gas phase, no zero-point energy; reactants and products apart; closed-shell steps only)

product, barrier, reaction energy (kJ/mol)

Reactions of NCC1CC(ON)=N1
NCC1CC(=O)N1N	183 ± 9	-150 ± 2
C=N.NOC1CC=N1	294 ± 3	147 ± 2
CC(CN)/N=C1\NO1	366 ± 2	34 ± 2

---

Reactions of ONCCF
N=CCF.O	259 ± 2	-97 ± 1
C=CNO.F	282 ± 1	47 ± 1
F.ON1CC1	300 ± 2	96 ± 1
C=[NH+][O-].CF	303 ± 2	108 ± 1
C1CON1.F	322 ± 2	111 ± 1
C=NO.CF	365 ± 2	62 ± 1
OCNCF	382 ± 2	-156 ± 2

---

Reactions of C#CCCCS.C#CCN(C)P
C=C(C=C=CCCS)CN(C)P	151 ± 4	-180 ± 4
C#CCN(C)P/C=C/CCCS	208 ± 4	-165 ± 4

---

Reactions of CC(O)=C(N)N.CCP(N)CO
CCP(CO)NC(C)(O)C(N)N	268 ± 4	-96 ± 4

---

Reactions of C1=NOC=NS1.C[C@@H]1O[C@H]1C=N
C[C@@H]1O/C1=C/N[C@H]1NOC=NS1	223 ± 4	13 ± 4

---

Reactions of CC1OC(=C=O)NN1C
C=CN(C)NC(O)=C=O	185 ± 3	37 ± 3
C/C=N\NC(=O)C(C)=O	270 ± 3	-197 ± 3
CC(O)N(C)N=C=C=O	326 ± 3	-2 ± 3

---

Reactions of BN1COC(O)C1
C=[N+]1[BH2-]OC(O)C1	162 ± 2	1 ± 2
BN(CO)CC=O	186 ± 2	21 ± 2
BN1C=COC1.O	294 ± 2	82 ± 2
B=NCOC(C)O	327 ± 2	49 ± 2
BN(C)COC=O	355 ± 2	-21 ± 2

---

Reactions of C[C@@H]1CO[C@H](F)N1
CC1COC=N1.F	138 ± 2	33 ± 2
CC(CO)/N=C/F	299 ± 2	45 ± 2
CC(CF)NC=O	301 ± 2	-31 ± 2
CC(CO)/N=C\F	306 ± 2	51 ± 2
C[C@@H]1[CH-]O[C@H](F)[NH2+]1	361 ± 2	326 ± 2
CC1=NC(F)OC1.[H][H]	415 ± 2	106 ± 2
CC(F)COC=N	422 ± 2	31 ± 2
C/C=N\C(F)OC	451 ± 2	80 ± 2
FC1NCCCO1	484 ± 2	-1 ± 2